[R]CCOC=O (loss of carbon monoxide): calculated barriers against R (gas phase, electronic energies; products apart; closed-shell steps only; lowest routes found; ±0.4 kcal/mol)

R = methoxycarbonyl: COC(=O)CCOC=O → COC(=O)CCO.[C-]#[O+]

| R | barrier relative to R = H (kcal/mol) | reaction energy (kcal/mol) |
|---|---|---|
| dimethylamino | 0.4 | 10.6 |
| amino | -0.9 | 11.0 |
| allyl | 0.2 | 12.6 |
| isopropyl | 0.0 | 13.4 |
| trimethylsilyl | 0.9 | 13.7 |
| chloromethyl | 0.0 | 12.4 |
| silyl | -0.3 | 13.3 |
| fluoro | -3.5 | 10.8 |
| methoxycarbonyl | -0.9 | 10.0 |
| methoxy | -0.8 | 10.4 |
| carboxymethyl | -0.4 | 11.7 |
| 2-oxopropyl | 0.5 | 11.8 |
| tert-butyl | 0.2 | 13.6 |
| 2-furyl | -0.6 | 11.7 |
| methyl | -0.4 | 13.4 |
| fluoromethyl | -0.3 | 12.6 |
| methylthio | -0.1 | 11.3 |
| propynyl | -0.9 | 11.4 |
| ethyl | 0.2 | 13.3 |
| dimethylphosphino | 0.4 | 12.5 |
| trifluoromethoxy | -4.0 | 10.6 |
| cyclobutyl | -0.4 | 12.7 |
| trifluoromethyl | -0.8 | 11.3 |
| vinyl | -0.4 | 11.8 |
| bromo | -2.0 | 10.7 |
| H | 0.0 | 13.3 |
| propargyl | 0.6 | 12.8 |
| hydroxy | 0.8 | 12.0 |
| chloro | -4.2 | 10.5 |
| methoxymethyl | 0.7 | 13.1 |
| hydroxymethyl | 3.2 | 14.3 |
(R = H: 72.1 kcal/mol)